Isomers, calculated energies in kcal/mol (gas phase, no zero-point energy; best shapes found)

CC(=O)NCS(N)(=O)=O < C/C(O)=N\CS(N)(=O)=O < CC(=O)NCS(=N)(=O)O < CC1(O)NCS(=N)(=O)O1 < CC(=O)NC=S(N)(=O)O
0, 13 ± 1, 26 ± 1, 38 ± 1, 48 ± 1

---

N=[SH](=O)C[SiH2]O < NS(=O)(=O)C[SiH3] < N=S(=O)(O)C[SiH3] ≈ C=S(N)(=O)O[SiH3] < NS(=O)(O)=C[SiH3]
0, 1 ± 1, 25 ± 1, 25 ± 1, 40 ± 1

---

CC[Si](C)(CC)OC < CCC[SiH](CC)OC < CC[SiH](CC)COC
0, 11 ± 1, 48 ± 1

---

C=NC(=O)C(=C)C < C=N[C]CC(C)=O < C=N[C@]12C[C@@]1(C)O2
0, 33 ± 1, 59 ± 1

---

C[Si]1(F)CCS1 < C[SiH](F)CC=S < C=[Si](F)SCC < C=[Si](F)CCS
0, 27 ± 1, 43 ± 1, 58 ± 1

---

C=C1CSSN=C1C < C=C(C=S)/C(C)=[NH+]/[S-] < CC12CC1=CSSN2 < C[C@]1(N=S)C[C@@H]1C=S < CC1([NH+]=S)C/C1=C\[S-]
0, 24 ± 1, 35 ± 1, 49 ± 2, 68 ± 2

---

CC(=O)CCS(N)(=O)=O < C/C(O)=C/CS(N)(=O)=O < C=C(O)CCS(N)(=O)=O < CC(=O)CCS(=N)(=O)O < CC(=O)CC=S(N)(=O)O < CC1(O)CC=S(N)(=O)O1
0, 8 ± 1, 12 ± 1, 25 ± 1, 43 ± 1, 48 ± 1

---

CC1(C=C=O)C=CCC1 < C=CC(C)(C=C)C=C=O < C=C[C@@]1(C)[C@H]2C(=O)C[C@H]21 < C[C@]1(C=C=O)[C@H]2CC[C@H]21 < C#COC/C=C(/C)C=C
0, 20 ± 1, 21 ± 1, 28 ± 1, 55 ± 1

---

N#CCS(N)(=O)=O < N=C=CS(N)(=O)=O < N#CCS(=N)(=O)O < N#CC=S(N)(=O)O
0, 23 ± 1, 25 ± 1, 39 ± 1

---

O=C1C(CF)=CNC/C1=N/O < O=NC1CNC=C(CF)C1=O < O=NC1=C([O-])C(CF)C=[NH+]C1 < O=[NH+]C1CN=CC(CF)=C1[O-]
0, 19 ± 1, 43 ± 1, 47 ± 2